Easiest reactions found, calculated (electronic energies, gas phase; reactants and products apart; closed-shell steps only; from a machine-learned potential)

Reactions of C=C(/N=N/C)C(C)C

| product | barrier (kcal/mol) | reaction energy (kcal/mol) |
|---|---|---|
| CC(C)C1=NN(C)C1 | 38.9 ± 0.6 | 7.3 ± 0.6 |
| C=NNC(=C)C(C)C | 65.3 ± 0.6 | 0.3 ± 0.6 |
| C=N/N=C(/C)C(C)C | 89.3 ± 0.6 | -7.5 ± 0.6 |


Reactions of CC#CP(Cl)[C@@H]1[C@@H]2CN12

| product | barrier (kcal/mol) | reaction energy (kcal/mol) |
|---|---|---|
| C=N/C=C\P(Cl)C#CC | 30.2 ± 0.6 | -27.3 ± 0.6 |
| C=C/N=C/P(Cl)C#CC | 34.4 ± 0.6 | -27.2 ± 0.6 |
| CC(=C=PCl)N1C=CC1 | 39.3 ± 0.6 | -17.3 ± 0.7 |
| CC(=C=PCl)CC1C=N1 | 55.9 ± 2.1 | -11.9 ± 0.7 |
| CC#C/P=C1/C2CN12.Cl | 69.9 ± 0.6 | 36.9 ± 0.6 |


Reactions of C=NOOC.SSC/N=C\Br

| product | barrier (kcal/mol) | reaction energy (kcal/mol) |
|---|---|---|
| COONCC(Br)/N=C\SS | 38.9 ± 0.8 | -20.6 ± 0.8 |


Reactions of C[C@@H](Cl)[C@@](C#CCl)(CO)CBr

| product | barrier (kcal/mol) | reaction energy (kcal/mol) |
|---|---|---|
| C=O.CC(Cl)C(=C=CCl)CBr | 46.6 ± 0.8 | 12.1 ± 0.8 |
| C[C@@H](Cl)[C@]1(CBr)CO/C1=C/Cl | 72.8 ± 0.8 | -14.1 ± 0.8 |
| C=O.C[C@@H](Cl)[C@H](C#CCl)CBr | 93.7 ± 0.8 | 19.9 ± 0.8 |


Reactions of CC/C(P)=N\P.O/C=C\[NH+]1[BH2-]C1

| product | barrier (kcal/mol) | reaction energy (kcal/mol) |
|---|---|---|
| CCC(P)(NP)C(C=O)[NH+]1[BH2-]C1 | 13.7 ± 0.9 | -20.8 ± 0.8 |


Reactions of CSOSCCN

| product | barrier (kcal/mol) | reaction energy (kcal/mol) |
|---|---|---|
| CSOS[CH-]C[NH3+] | 55.2 ± 0.5 | 30.9 ± 0.6 |
| C=CSOSC.N | 55.3 ± 0.5 | 15.3 ± 0.5 |
| C=CN.CSOS | 59.7 ± 0.5 | 23.8 ± 0.5 |
| C=N.CSOSC | 79.5 ± 2.1 | 22.9 ± 0.5 |


Reactions of CCCOC(C)[SiH3]

| product | barrier (kcal/mol) | reaction energy (kcal/mol) |
|---|---|---|
| CCCO[SiH2]CC | 56.2 ± 0.5 | -43.2 ± 0.5 |
| C=C[SiH3].CCCO | 65.3 ± 0.5 | 13.6 ± 0.5 |
| C=CC.CC(O)[SiH3] | 70.5 ± 0.5 | 15.8 ± 0.5 |
| CCOCC(C)[SiH3] | 89.0 ± 0.5 | -3.5 ± 0.5 |


Reactions of C=CC(=O)C1CSC1

| product | barrier (kcal/mol) | reaction energy (kcal/mol) |
|---|---|---|
| C1=C(C2CSC2)OC1 | 55.3 ± 0.6 | 26.2 ± 0.6 |
| C=CC(=O)C=C.C=S | 58.9 ± 2.1 | 29.2 ± 0.6 |
| C[C@@H]1C(=O)[C@H]2CS[C@@H]12 | 59.1 ± 2.1 | 1.2 ± 0.6 |
| C=CC([O-])=C1C[SH+]C1 | 69.5 ± 0.6 | 65.9 ± 0.6 |
| C=CC(O)=C1CSC1 | 69.9 ± 0.6 | 8.2 ± 0.6 |


Reactions of CCC1(S)COCO1

| product | barrier (kcal/mol) | reaction energy (kcal/mol) |
|---|---|---|
| CCC(=S)COCO | 38.1 ± 0.6 | 7.9 ± 0.6 |
| CCC1=COCO1.S | 56.8 ± 0.6 | 21.4 ± 0.6 |
| C/C=C(\S)COCO | 62.5 ± 0.6 | 8.9 ± 0.6 |
| C/C=C(/S)COCO | 64.7 ± 0.6 | 10.0 ± 0.6 |
| CCC(=S)OCOC | 77.1 ± 0.6 | 4.2 ± 0.6 |
| CC/C(S)=C\OCO | 78.9 ± 0.6 | 10.0 ± 0.6 |
| CC1(CS)COCO1 | 89.4 ± 0.6 | 0.5 ± 0.6 |


Reactions of [BH3-]/[O+]=C(\Cc1ccc(F)cc1)OO

| product | barrier (kcal/mol) | reaction energy (kcal/mol) |
|---|---|---|
| BOC(Cc1ccc(F)cc1)OO | 13.6 ± 0.9 | -28.2 ± 0.9 |


Reactions of CO[C@@](C)(O)[C@@H](N)O

| product | barrier (kcal/mol) | reaction energy (kcal/mol) |
|---|---|---|
| COC(C)(O)C=O.N | 37.8 ± 0.6 | 12.7 ± 0.6 |
| CC(=O)C(N)O.CO | 41.3 ± 0.6 | 10.3 ± 0.6 |
| COC(C)(O)C=N.O | 53.3 ± 0.6 | 13.6 ± 0.6 |
| C=C(OC)C(N)O.O | 58.9 ± 0.6 | 18.6 ± 0.6 |
| C/C(O)=C(\N)O.CO | 71.1 ± 0.6 | 21.4 ± 0.6 |


Reactions of C=NC1(O)CON(C)C1

| product | barrier (kcal/mol) | reaction energy (kcal/mol) |
|---|---|---|
| C=N.CN1CC(=O)CO1 | 43.9 ± 0.6 | 13.7 ± 0.6 |
| C=O.CN1CN=C(O)C1 | 46.3 ± 0.7 | -25.4 ± 0.6 |
| C=NC.OC1=NCOC1 | 53.0 ± 0.7 | -22.3 ± 0.6 |
| C=NCC(O)(CO)N=C | 53.6 ± 0.6 | -28.6 ± 0.7 |
| C=NC(O)(C=O)CNC | 61.7 ± 2.1 | -30.4 ± 0.6 |
| C=NC(=O)CN(C)OC | 86.1 ± 0.7 | 4.2 ± 0.6 |